Calculated start, saddle point and product (gas phase, no zero-point energy; from a machine-learned potential, ±0.5 kcal/mol)

C#CC1=CC(=O)OC1=O.CC#[O+] → C#C/C(=C/C#[O+])C(=O)OC(C)=O

Reactant (Å):
O 1.252 0.888 0.393
C 0.253 0.255 0.540
O -0.496 -0.157 -0.544
C -1.622 -0.877 -0.067
O -2.410 -1.321 -0.831
C -1.530 -0.900 1.400
C -0.423 -0.232 1.777
C 0.096 0.023 3.060
C 0.566 0.256 4.145
H -2.263 -1.389 2.019
H 0.972 0.458 5.108
C 1.392 0.508 -2.723
C -0.006 0.592 -3.024
O -1.076 0.685 -3.318
H 1.543 0.938 -1.724
H 1.662 -0.549 -2.717
H 1.931 1.051 -3.500

Transition state (Å), 15.3 kcal/mol above it:
O 1.233 1.155 0.462
C 0.356 0.355 0.421
O -0.082 -0.278 -0.707
C -1.670 -1.138 -0.204
O -2.217 -1.601 -1.088
C -1.552 -0.879 1.192
C -0.500 -0.115 1.566
C -0.190 0.280 2.873
C 0.109 0.650 3.982
H -2.303 -1.301 1.843
H 0.367 0.973 4.965
C 1.493 0.188 -2.601
C 0.141 0.511 -2.123
O -0.785 1.110 -2.465
H 2.214 0.512 -1.854
H 1.573 -0.891 -2.721
H 1.654 0.697 -3.547

Product (Å), at 13.4 kcal/mol:
O 1.061 1.254 0.459
C 0.233 0.414 0.301
O -0.188 -0.127 -0.847
C -2.149 -1.136 -0.097
O -2.687 -1.427 -1.040
C -1.700 -0.895 1.205
C -0.566 -0.178 1.447
C -0.120 0.088 2.745
C 0.302 0.358 3.845
H -2.328 -1.311 1.983
H 0.670 0.594 4.818
C 1.675 0.331 -2.422
C 0.227 0.491 -2.160
O -0.655 0.923 -2.797
H 2.249 0.835 -1.648
H 1.921 -0.730 -2.399
H 1.898 0.748 -3.398

Changing bonds at start, saddle and product (Å; atoms numbered as listed): O3–C4 1.42, 1.88, 2.33; O3–C13 2.64, 1.64, 1.51